Lowest calculated barriers found (gas phase, electronic energies; reactants and products apart)

O=C(P)C1=CC1
→ C=CC(P)=C=O: barrier 133 ± 2 kJ/mol, reaction energy -156 ± 2 kJ/mol
→ O=C1PC12CC2: barrier 219 ± 9 kJ/mol, reaction energy -59 ± 2 kJ/mol
→ PC1=C2CC2O1: barrier 262 ± 2 kJ/mol, reaction energy 200 ± 2 kJ/mol
CCC1CCC1=C=CN
→ C/C=C/CCC#CCN: barrier 218 ± 3 kJ/mol, reaction energy -3 ± 3 kJ/mol
→ C#CC1=CCC1CC.N: barrier 269 ± 3 kJ/mol, reaction energy 73 ± 3 kJ/mol
→ CCCCCC#CC=N: barrier 280 ± 3 kJ/mol, reaction energy -28 ± 3 kJ/mol
→ CCC1=C(/C=C/N)CC1: barrier 336 ± 3 kJ/mol, reaction energy -77 ± 3 kJ/mol
CCC(CN)P(N)Cl
→ CC/C(CN)=P\N.Cl: barrier 227 ± 2 kJ/mol, reaction energy 168 ± 2 kJ/mol
→ C=C(CC)P(N)Cl.N: barrier 265 ± 2 kJ/mol, reaction energy 63 ± 2 kJ/mol
→ CCCCN.N=PCl: barrier 376 ± 2 kJ/mol, reaction energy 127 ± 2 kJ/mol
→ C=N.CCCP(N)Cl: barrier 437 ± 2 kJ/mol, reaction energy 96 ± 2 kJ/mol
CCCC(=S)N(S)PC
→ CCC/C(=N\PC)SS: barrier 131 ± 3 kJ/mol, reaction energy -31 ± 3 kJ/mol
→ C=P.CCC/C(S)=N\S: barrier 193 ± 3 kJ/mol, reaction energy 154 ± 3 kJ/mol
→ C=C.C=C(S)N(S)PC: barrier 258 ± 3 kJ/mol, reaction energy 177 ± 3 kJ/mol
→ CC/C=C(\S)N(S)PC: barrier 262 ± 3 kJ/mol, reaction energy 63 ± 3 kJ/mol
→ C/P=N/S.CCCC=S: barrier 270 ± 3 kJ/mol, reaction energy 126 ± 3 kJ/mol
→ C=CC.CPN(S)[C]S: barrier 322 ± 3 kJ/mol, reaction energy 264 ± 3 kJ/mol
C/N=C\Cl.OCOOF
→ CN(OOCO)C(F)Cl: barrier 142 ± 3 kJ/mol, reaction energy -219 ± 3 kJ/mol
CN1C[C@@H]2C[C@@]1(C)P2
→ C=C1CC(P)CN1C: barrier 145 ± 3 kJ/mol, reaction energy -31 ± 2 kJ/mol
→ CC1=CC(P)CN1C: barrier 153 ± 2 kJ/mol, reaction energy -33 ± 2 kJ/mol
→ C=CCN(C)C(C)=P: barrier 199 ± 9 kJ/mol, reaction energy 32 ± 2 kJ/mol
→ CN1C=CCC1(C)P: barrier 223 ± 9 kJ/mol, reaction energy -14 ± 2 kJ/mol
CC(C)OC(O)=S
→ CC(C)OC(=O)S: barrier 121 ± 2 kJ/mol, reaction energy -23 ± 2 kJ/mol
→ C=CC.O=C(O)S: barrier 172 ± 2 kJ/mol, reaction energy 61 ± 2 kJ/mol
→ CC(C)O.O=C=S: barrier 180 ± 2 kJ/mol, reaction energy -15 ± 2 kJ/mol
→ CC(C)SC(=O)O: barrier 207 ± 2 kJ/mol, reaction energy -51 ± 2 kJ/mol
→ C=CC.OC(O)=S: barrier 248 ± 2 kJ/mol, reaction energy 82 ± 2 kJ/mol
→ C[C@@H]1C[C@@](O)(S)O1: barrier 384 ± 2 kJ/mol, reaction energy 92 ± 2 kJ/mol
ClC1CCNOOC1
→ [O-]/[NH+]=C\CC(Cl)CO: barrier 64 ± 9 kJ/mol, reaction energy -189 ± 2 kJ/mol
→ N=CCC(Cl)C[OH+][O-]: barrier 203 ± 2 kJ/mol, reaction energy 63 ± 2 kJ/mol